Lowest calculated barriers found (gas phase, no zero-point energy; relative to separate molecules; products in contact; machine-learned potential)

{"reactant": "BCCC(=O)C(=N)S", "reactions_kcal_mol": [{"product": "O=C1CCBNC1S", "barrier": 12.1, "reaction_energy": -52.6, "error": 0.6}, {"product": "O=C1CC[BH-]2[NH2+]C21S", "barrier": 25.6, "reaction_energy": -27.6, "error": 0.6}, {"product": "BCCC(=O)C(N)=S", "barrier": 31.6, "reaction_energy": -11.6, "error": 0.6, "type": "[1,3] hydrogen shift"}, {"product": "B/N=C(\\S)C(=O)CC", "barrier": 39.3, "reaction_energy": -27.4, "error": 0.6}, {"product": "BC/C=C(\\O)C(=N)S", "barrier": 77.5, "reaction_energy": 5.6, "error": 0.6, "type": "[1,3] hydrogen shift"}]}
{"reactant": "C=C=C(N)CS.NP1CCC1O", "reactions_kcal_mol": [{"product": "C=C[C@@](N)(CS)O[C@H]1CCP1N", "barrier": 32.0, "reaction_energy": -28.3, "error": 0.8, "type": "addition"}]}
{"reactant": "C=C=C(N)N=N.CC(O)PN", "reactions_kcal_mol": [{"product": "C=CC(N)=[N+]=N.CC(O)[P-]N", "barrier": 27.5, "reaction_energy": 3.0, "error": 2.2, "type": "hydrogen transfer between molecules"}, {"product": "C=C(OC(C)PN)/C(N)=N/N", "barrier": 68.0, "reaction_energy": -45.0, "error": 0.8, "type": "addition"}]}